Computed reactions and their energies (gas phase, no zero-point energy; products apart, ions in contact; from a machine-learned potential)

product, reaction energy (kJ/mol)

C=C(C)C1=CC(=O)C=CC1([O-])O
C=C(C)C1=CC([O-])=CC(O)C1=O	1 ± 2  ([1,2] shift of a group)
C=C([CH2-])C1=CC(=O)C=CC1=O.O	28 ± 9  (loss of water)
C/C(CO)=C1/C=C([O-])C=CC1=O	-32 ± 2  ([1,4] shift of a group)

* * *

[C-]#[N+]C(O)/C=C/C
C#N.C/C=C/C=O	-25 ± 2  (loss of hydrogen cyanide)
C#N.C=C/C=C/O	14 ± 2  (loss of hydrogen cyanide)
O.[C-]#[N+]C=C=CC	114 ± 2  (loss of water)
C#CC.[CH]/N=C\O	289 ± 2